[1,4] hydrogen shift, calculated (electronic energies, gas phase; closed-shell steps only; from a machine-learned potential)

(reaction energy; eV)
C=C/C(S)=C(\S)Br | C/C=C(\[S-])C(=[SH+])Br | 1.32 ± 0.09
C=C(SC)C(C)(N)CF | [CH2-]/[S+]=C(\C)C(C)(N)CF | 1.38 ± 0.03
FC1=C(NS)C1 | FC1C/C1=[NH+]\[S-] | -0.60 ± 0.02
C/C([O-])=C\C(=O)CCCl | CC(=O)CC(=O)C[CH-]Cl | 1.97 ± 0.03
CC(=N)SN=O | C=C([NH-])S[NH+]=O | 2.07 ± 0.09
NSC1=CCCC1(N)N | N=[S+][C-]1CCCC1(N)N | 0.70 ± 0.03